Computed reactions, easiest found (electronic energies, gas phase; reactants and products apart; closed-shell steps only; machine-learned potential)

**C[C@@H]1P[C@H]2C[C@@]12C**

| product | barrier (eV) | reaction energy (eV) | kind |
|---|---|---|---|
| CC1P=CC1(C)C | 2.86 ± 0.02 | -0.34 ± 0.02 |  |

---

**C#CC(C)(N)Br.O/C(Cl)=C(/F)Br**

| product | barrier (eV) | reaction energy (eV) | kind |
|---|---|---|---|
| C[C@@](N)(Br)/C=C/[C@@](F)(Br)C(=O)Cl | 0.88 ± 0.04 | -2.76 ± 0.04 | addition |
| C=C([C@@](F)(Br)C(=O)Cl)[C@@](C)(N)Br | 0.97 ± 0.04 | -2.53 ± 0.04 | addition |
| C=C([C@@](F)(Br)C(=O)Cl)[C@](C)(N)Br | 0.99 ± 0.04 | -2.52 ± 0.04 | addition |

---

**C=C(CC)C(N)C=N**

| product | barrier (eV) | reaction energy (eV) | kind |
|---|---|---|---|
| CC[C@@H]1C[C@@]1(N)C=N | 2.59 ± 0.02 | 0.09 ± 0.02 |  |
| C=C(CC)[C@@H]1N[C@H]1N | 2.68 ± 0.03 | 0.57 ± 0.02 |  |
| CC[C@@]12CN[C@@H]1[C@H]2N | 2.86 ± 0.09 | 1.11 ± 0.02 |  |
| C=C(CC)/C(N)=C\N | 2.92 ± 0.02 | -0.03 ± 0.02 | [1,3] hydrogen shift |
| CC[C@@H]1CN=C[C@H]1N | 3.86 ± 0.03 | -0.57 ± 0.02 |  |
| C=C(C=N)CC.C=N | 4.58 ± 0.02 | 0.87 ± 0.02 |  |

---

**NC1CN=CS1**

| product | barrier (eV) | reaction energy (eV) | kind |
|---|---|---|---|
| N=CC/N=C\S | 2.35 ± 0.02 | 0.85 ± 0.02 |  |
| [C-]#[N+]CC(N)S | 2.56 ± 0.02 | 1.00 ± 0.02 |  |
| N.c1cscn1 | 2.73 ± 0.02 | -0.01 ± 0.02 | loss of ammonia |
| NC1[CH-][NH+]=CS1 | 3.23 ± 0.02 | 1.71 ± 0.02 | [1,2] hydrogen shift |
| C/N=C\SC=N | 4.61 ± 0.02 | 0.89 ± 0.02 |  |

---

**ONC(=S)C(=S)Cl**

| product | barrier (eV) | reaction energy (eV) | kind |
|---|---|---|---|
| O/N=C(\[S-])C(=[SH+])Cl | 1.20 ± 0.09 | 1.06 ± 0.09 | [1,4] hydrogen shift |
| O/N=C(/S)C(=S)Cl | 1.77 ± 0.02 | 0.33 ± 0.02 | [1,3] hydrogen shift |
| O=[NH+]C(=S)C([S-])Cl | 2.70 ± 0.09 | 1.55 ± 0.09 | [1,4] hydrogen shift |

---

**COCCON(C)C**

| product | barrier (eV) | reaction energy (eV) | kind |
|---|---|---|---|
| C=NC.COCCO | 2.52 ± 0.02 | -0.79 ± 0.02 |  |

---

**C1=[S+][SiH-]O1**

| product | barrier (eV) | reaction energy (eV) | kind |
|---|---|---|---|
| O=C[S+]=[SiH-] | 0.83 ± 0.01 | 0.53 ± 0.01 | ring opening |
| C1O[Si-]=[S+]1 | 1.00 ± 0.01 | -1.04 ± 0.01 | [1,3] hydrogen shift |
| O1C2=[Si]1S2.[H][H] | 2.63 ± 0.01 | 2.32 ± 0.01 | loss of hydrogen |

---

**CC[C@@](C)(NCO)[C@H](C)N**

| product | barrier (eV) | reaction energy (eV) | kind |
|---|---|---|---|
| C=O.CC[C@@](C)(N)[C@H](C)N | 1.64 ± 0.03 | 0.69 ± 0.03 | loss of formaldehyde |
| C.CC/C(=N/CO)C(C)N | 4.37 ± 0.03 | 0.64 ± 0.03 | loss of methane |

---

**C/C(F)=C(/O)P.O=NCS**

| product | barrier (eV) | reaction energy (eV) | kind |
|---|---|---|---|
| CC(F)(ONCS)C(O)=P | 0.74 ± 0.03 | -1.24 ± 0.03 | addition |
| CC(F)(C(O)=P)N(O)CS | 1.10 ± 0.03 | -1.26 ± 0.03 | addition |

---

**CO/C=C/OCSCN**

| product | barrier (eV) | reaction energy (eV) | kind |
|---|---|---|---|
| C=N.CO/C=C/OCS | 2.16 ± 0.03 | 0.97 ± 0.03 |  |
| COC1COCSCN1 | 2.70 ± 0.03 | -0.80 ± 0.03 |  |

---

**C=N/N=C(/C)C#N**

| product | barrier (eV) | reaction energy (eV) | kind |
|---|---|---|---|
| C[C]/N=N/CC#N | 2.40 ± 0.02 | 1.17 ± 0.02 | [1,4] shift of a group |
| C=NC#N.CC#N | 2.80 ± 0.02 | -0.21 ± 0.02 |  |
| C=NNC(=C)C#N | 2.95 ± 0.02 | 0.29 ± 0.02 | [1,3] hydrogen shift |
| C=C(C#N)/N=N/C | 4.19 ± 0.02 | 0.29 ± 0.02 | [1,5] hydrogen shift |

---

**O[C@@H]1C2=C[C@@H](Cl)SC1=CCC2**

| product | barrier (eV) | reaction energy (eV) | kind |
|---|---|---|---|
| O[C@H]1C(=S)[C@@H]2CC[C@]12/C=C/Cl | 0.84 ± 0.03 | 0.48 ± 0.03 | [3,3] sigmatropic shift |
| O[C@@H]1[C@@]23CC=C[C@@]12S[C@H](Cl)C3 | 2.39 ± 0.03 | -0.91 ± 0.03 |  |
| O=C/C1=C\CC/C=C/C(Cl)S1 | 3.63 ± 0.03 | -0.04 ± 0.03 |  |